Lowest calculated barriers found (gas phase, no zero-point energy; reactants and products apart; ±0.7 kcal/mol)

reactant: C=C(C)CC(=O)O.CBC
product: C=C(C)CC(O)OB(C)C
barrier: 7 kcal/mol
reaction energy: -38 kcal/mol

reactant: C=C(C)CC(=O)O.CBC
product: C=C(C)CC(C)=O.CBO
barrier: 36 kcal/mol
reaction energy: -24 kcal/mol